Addition, calculated (gas phase, electronic energies; relative to separate molecules; closed-shell steps only; machine-learned potential)

barrier, reaction energy in kJ/mol
BC.C=C/C=C\N → CBC(C)/C=C\N: -14 ± 2, -136 ± 2
C=CCCl.O=C=C=C=CCl → O=C=C/C(=C/Cl)C/C=C\Cl: 94 ± 3, -206 ± 3
C=C/C=C/O.C=CO → C=C[C@H](C=O)[C@@H](C)O: 109 ± 1, -122 ± 1
C=C/C=C/OC.C=CO → CO/C=C/C(C)CC=O: 127 ± 2, -120 ± 2
C=C/C=C/c1ccc(C#N)cc1.CS → C/C=C\C(SC)c1ccc(C#N)cc1: 137 ± 4, -72 ± 4
C=C/C=C/F.NO → C/C=C\C(F)NO: 139 ± 2, -96 ± 2
C/C=C\Cl.C1=CCC=C1 → CC(CCl)C1C=CC=C1: 142 ± 3, -99 ± 3
Br.C=C/C=C/CC(C)=O → C=CCC(Br)CC(C)=O: 143 ± 3, -72 ± 3
C=C(C)CC#N.O=CO → C/C(=C\C#N)CC(O)O: 160 ± 3, -17 ± 3
C=C(C)CC(=O)O.c1cc[nH]c1 → C/C(=C\C(=O)O)CC1CC=CN1: 184 ± 4, -1 ± 4
C=C/C=C/C(C)C.N → C=CCC(N)C(C)C: 219 ± 2, -45 ± 2
C=C/C=C\Oc1ccccc1.CO → COCC/C=C\Oc1ccccc1: 231 ± 2, -49 ± 2
C=C/C=C/[SiH3].CCO → C/C=C\C([SiH3])CCO: 239 ± 9, -80 ± 2
C=C/C=C/NC(C)=O.[SiH4] → CC(=O)N/C=C/C(C)[SiH3]: 247 ± 3, -108 ± 3
C=C/C=C/B(O)O.c1c[nH]cn1 → OB(O)C/C=C/Cc1c[nH]cn1: 303 ± 4, -113 ± 4